Loss of acetone, calculated reaction energy and barrier (electronic energies, gas phase; products apart; closed-shell steps only)

(reaction energy, barrier; kJ/mol)
C[C@H](CN)[C@H](P)C(C)(C)O>>CC(C)=O.CC(CN)CP  34 ± 3  359 ± 3
C[C@H](CN)[C@H](P)C(C)(C)O>>CC(C)=O.CC(C=[PH3])CN  218 ± 3  255 ± 3
CC(C)(N)C(=N)C(C)(C)O>>CC(C)(N)C=N.CC(C)=O  41 ± 3  368 ± 3
C=C(C)OOCOO>>CC(C)=O.O=COO  -319 ± 1  50 ± 2
CC(C)(O)NC[SiH3]>>CC(C)=O.NC[SiH3]  44 ± 2  168 ± 2